Computed reactions and their energies (gas phase, no zero-point energy; reactants and products apart; closed-shell steps only)

FC1(S)O[C:1]1=[S:2].O=C[C:3]1=C[C:4]1=O → O=C[C@:3]1(C=[C:4]=O)[C@@:1]2(O[C@@]2(F)S)[S:2]1 (two become one): broken C3–C4; formed C1–C3, S2–C3; reaction energy -48.6 ± 0.8 kcal/mol

FC1(S)O[C:1]1=[S:2].O=C1C([CH:3]=O)=[CH:4]1 → O=C1C(=[C:3]=O)[C@@H:4]1[S:2][C@@H:1]1O[C@@]1(F)S (addition): broken C3–H5; formed C1–H5, S2–C4; reaction energy -25.5 ± 0.8 kcal/mol

CC(C)[C:1]1([CH3:2])CC[S:3]1 → CC(C)[C:1](CC[SH:3])=[CH2:2] (rearrangement): broken C1–S3, C2–H4; formed S3–H4; reaction energy 4.9 ± 0.6 kcal/mol

C[CH:1](C)[C:2]1(C)CC[S:3]1 → C[C:1](C)=[C:2](C)CC[SH:3] (rearrangement): broken C1–H4, C2–S3; formed S3–H4; reaction energy 3.6 ± 0.6 kcal/mol

CC(C)[C:1]1(C)[CH2:2][CH2:3][S:4]1 → CC(C)[C:1](C)=[CH2:2].[CH2:3]=[S:4] (retro-[2+2] cycloaddition): broken C1–S4, C2–C3; reaction energy 31.2 ± 0.6 kcal/mol

CC(C)[C:1]1(C)[CH2:2][CH2:3][S:4]1 → CC(C)[C:1](C)=[S:4].[CH2:2]=[CH2:3] (retro-[2+2] cycloaddition): broken C1–C2, C3–S4; reaction energy 25.4 ± 0.6 kcal/mol

C[CH:1]([CH3:2])[C:3]1(C)CC[S:4]1 → C[CH:1]1[C:3](C)([CH3:2])CC[S:4]1 (rearrangement): broken C1–C2, C3–S4; formed C1–S4, C2–C3; reaction energy -15.6 ± 0.6 kcal/mol

C/C([S:1][N:2]=C=[O:3])=[C:4]1\CP1 → CC(=[S:1])[C:4]1([O:3]C#[N:2])CP1 ([3,3] sigmatropic shift): broken S1–N2; formed O3–C4; reaction energy 7.7 ± 0.6 kcal/mol

C/[C:1](SN=C=O)=[C:2]1\C[PH:3]1 → C[C@@:1]1(SN=C=O)[C@H:2]2C[P:3]12 (rearrangement): broken P3–H4; formed C1–P3, C2–H4; reaction energy -5.5 ± 0.6 kcal/mol

C/C(=C1\C[PH:3]1)[S:1][N:2]=C=O → CC(C1=[P:3]C1)=[S:1].O=C=[NH:2] (loss of isocyanic acid): broken S1–N2, P3–H4; formed N2–H4; reaction energy 2.5 ± 0.6 kcal/mol

O=C=NS/C(=C1/[CH2:2][PH:3]1)[CH3:1] → O=C=NSC(C([CH3:2])=[PH:3])=[CH2:1] (rearrangement): broken C1–H4, C2–P3; formed C2–H4; reaction energy -6.2 ± 0.6 kcal/mol

C[C@H]1O[CH2:4][C@H:3]1[NH:2]C(F)=[CH2:1] → CC1O[CH:4]=[CH:3]1.FC([CH3:1])=[NH:2] (fragmentation): broken N2–C3, C4–H5; formed C1–H5; reaction energy 11.3 ± 0.6 kcal/mol

C=C(F)N[C@@H]1C[O:1][C@@H:2]1[CH3:3] → C=C(F)NC(C[OH:1])[CH:2]=[CH2:3] (rearrangement): broken O1–C2, C3–H4; formed O1–H4; reaction energy -5.3 ± 0.6 kcal/mol

C=C(F)N[C@@H:1]1[CH2:2][O:3][C@@H:4]1C → C=C(F)N[CH:1]=[CH2:2].C[CH:4]=[O:3] (retro-[2+2] cycloaddition): broken C1–C4, C2–O3; reaction energy 3.4 ± 0.6 kcal/mol

C=C(F)N[C@@H:1]1[CH2:2][O:3][C@@H:4]1C → C=C(F)N/[CH:1]=[CH:4]\C.[CH2:2]=[O:3] (retro-[2+2] cycloaddition): broken C1–C2, O3–C4; reaction energy 10.3 ± 0.6 kcal/mol

C/N=C(/N)[C:1]#[N:2].C1C(N=[CH2:3])=[CH:4]1 → C/N=C(/N)[C:1]1=[N:2][CH2:3]N=C2C[CH:4]21 ([4+2] cycloaddition): formed C1–C4, N2–C3; reaction energy -28.8 ± 0.8 kcal/mol

C/N=C(/N)[C:1]#[N:2].C=NC1=[CH:3][CH2:4]1 → C=NC1=[CH:4][CH:3]1[C:1](/C(N)=N\C)=[NH:2] (addition): broken C4–H5; formed C1–C3, N2–H5; reaction energy -11.7 ± 0.8 kcal/mol

C/N=C(\C#N)[NH2:1].C1C(N=[CH2:2])=[CH:3]1 → C/N=C(\C#N)[NH:1][CH2:2]N=C1C[CH2:3]1 (addition): broken N1–H4; formed N1–C2, H4–C3; reaction energy -34.6 ± 0.8 kcal/mol

C1=C([N:4]=[CH2:3])C1.N#C/[C:2](N)=N\[CH3:1] → N#C[C:2](N)(N=[CH2:1])[CH2:3][NH:4]C1=CC1 (addition): broken C1–H5; formed C2–C3, H5–N4; reaction energy -15.1 ± 0.8 kcal/mol

C/N=C(\C#N)[NH2:1].C=N[C:2]1=[CH:3]C1 → C=N[C:2]1([NH:1]/C(C#N)=N/C)C[CH2:3]1 (addition): broken N1–H4; formed N1–C2, H4–C3; reaction energy -46.5 ± 0.8 kcal/mol

C/[N:1]=C(/N)C#[N:2].C=N[C:3]1=[CH:4]C1 → C=N[C@:3]12C[C@H:4]1[N:2]=C=C(N)[N:1]2C ([4+2] cycloaddition): formed N1–C3, N2–C4; reaction energy 0.9 ± 0.8 kcal/mol

CC(=O)c1cccc([O-:2])[cH:1]1 → CC(=O)c1cccc([OH:2])[c-:1]1 ([1,3] hydrogen shift): broken C1–H3; formed O2–H3; reaction energy 33.2 ± 0.4 kcal/mol

CC(=O)c1cc[cH:1]c([O-:2])c1 → CC(=O)c1cc[c-:1]c([OH:2])c1 ([1,3] hydrogen shift): broken C1–H3; formed O2–H3; reaction energy 36.8 ± 0.4 kcal/mol

CC(=O)c1cc([O-:2])c[cH:1]c1 → C/C([O-])=C1/C=C([OH:2])C=[C:1]=C1 ([1,4] hydrogen shift): broken C1–H3; formed O2–H3; reaction energy 48.0 ± 0.4 kcal/mol

CC(=O)c1cc([O-:2])cc[cH:1]1 → CC(=O)c1cc([OH:2])cc[c-:1]1 ([1,5] hydrogen shift): broken C1–H3; formed O2–H3; reaction energy 45.5 ± 0.4 kcal/mol

CC(CN)=C([NH:1]C)[NH:2]C → C/C(CN)=C(/[NH2+:1]C)[N-:2]C ([1,3] hydrogen shift): broken N2–H3; formed N1–H3; reaction energy 32.6 ± 0.6 kcal/mol

CN[C:1](NC)=[C:2](C)C[NH2:3] → CN[C:1]1(NC)[CH:2](C)C[NH:3]1 (rearrangement): broken N3–H4; formed C1–N3, C2–H4; reaction energy 5.3 ± 0.6 kcal/mol

C/[O+]=C(\O[BH3-:2])c1nccc[cH:1]1 → CO/C(O[BH2:2])=C1\N=CC=C[CH2:1]1 ([1,5] hydrogen shift): broken B2–H3; formed C1–H3; reaction energy 7.7 ± 0.8 kcal/mol